Computed reactions, easiest found (gas phase, electronic energies; reactants and products apart; closed-shell steps only)

CC(C)(C=N)C1CO1
- CC(=O)C(C)(C)C=N: reaction energy -1.21 ± 0.02 eV; Ea = 2.59 ± 0.09 eV
- CC(C)(C=N)CC=O: reaction energy -0.94 ± 0.02 eV; Ea = 2.64 ± 0.09 eV
- CC(C)=CCOC=N: reaction energy -0.67 ± 0.02 eV; Ea = 2.83 ± 0.02 eV
- CC1(C)C=[NH+][CH-]C1O: reaction energy 0.38 ± 0.02 eV; Ea = 3.11 ± 0.02 eV
- C#N.CC(C)C1CO1: reaction energy 0.40 ± 0.02 eV; Ea = 4.38 ± 0.09 eV

CC(=O)/C=C(/[O-])O
- CC(=O)CC(=O)[O-]: reaction energy 0.25 ± 0.01 eV; Ea = 2.12 ± 0.01 eV
- CC(O)=C=C([O-])O: reaction energy 2.16 ± 0.01 eV; Ea = 3.28 ± 0.01 eV
- [CH-]=C(C)OC(=O)O: reaction energy 3.20 ± 0.01 eV; Ea = 3.52 ± 0.02 eV
- C=C([O-])C=C(O)O: reaction energy 2.81 ± 0.01 eV; Ea = 4.40 ± 0.02 eV

CC=C=C(C)N.OPC1CC1
- CC/C(=C(/C)N)P(O)C1CC1: reaction energy -2.02 ± 0.03 eV; Ea = 2.59 ± 0.09 eV